Isomers, calculated energies in kJ/mol (electronic energies, gas phase; best shapes found; from a machine-learned potential, ±3 kJ/mol)

| isomer | energy |
|---|---|
| C=C1CC(F)(C(=O)Br)N=C1C | 0 |
| CC1=N[C@](F)(C(=O)Br)[C@H]2C[C@@H]12 | 43 |
| CC1=C2C[C@@H]2[C@]2(F)N1[C@@]2(O)Br | 365 |

---

| isomer | energy |
|---|---|
| C[C@]12OCO[C@](N)(CO1)O2 | 0 |
| CC1(OCO)OCC(=N)O1 | 27 |
| C=C1OCOC(N)(CO)O1 | 99 |